Easiest reactions found, calculated (electronic energies, gas phase; products apart; closed-shell steps only)

{"reactant": "N#Cc1ccc(/C=C/C(O)S)cc1", "reactions_ev": [{"product": "N#Cc1ccc(/C=C/C=S)cc1.O", "barrier": 1.84, "reaction_energy": 0.33, "error": 0.04, "type": "loss of water"}, {"product": "N#Cc1ccc(/C=C/C=O)cc1.S", "barrier": 1.88, "reaction_energy": 0.4, "error": 0.04, "type": "loss of hydrogen sulfide"}]}

{"reactant": "COC(=O)C(O)/C=C/c1ccc(N)cc1", "reactions_ev": [{"product": "CO.Nc1ccc(/C=C/C=O)cc1.[C-]#[O+]", "barrier": 2.6, "reaction_energy": 1.2, "error": 0.05}]}

{"reactant": "N#Cc1ccc(C(O)/C=C/CN)cc1", "reactions_ev": [{"product": "N#Cc1ccccc1.NC/C=C/C=O", "barrier": 3.91, "reaction_energy": 0.51, "error": 0.04}]}

{"reactant": "CSC(O)/C=C\\c1ccc(N)cc1", "reactions_ev": [{"product": "C=S.Nc1ccc(C/C=C/O)cc1", "barrier": 1.91, "reaction_energy": 1.22, "error": 0.04}, {"product": "CS.Nc1ccc(/C=C\\C=O)cc1", "barrier": 2.03, "reaction_energy": 0.53, "error": 0.04, "type": "loss of methanethiol"}, {"product": "CS[C@@H]1C=C[C@@]2(C=CC(N)=CC2)O1", "barrier": 3.1, "reaction_energy": 1.02, "error": 0.04}, {"product": "C=Cc1ccc(N)cc1.CSC=O", "barrier": 3.11, "reaction_energy": 0.31, "error": 0.1}, {"product": "CSC(O)/C=C\\C1=CCC(=N)C=C1", "barrier": 3.49, "reaction_energy": 1.2, "error": 0.04, "type": "hydrogen shift"}]}

{"reactant": "C=CC(O)CF", "reactions_ev": [{"product": "C=CC(=C)O.F", "barrier": 2.74, "reaction_energy": 0.14, "error": 0.02, "type": "loss of hydrogen fluoride"}, {"product": "C[C@@H]1O[C@H]1CF", "barrier": 3.09, "reaction_energy": 0.34, "error": 0.02}, {"product": "C=C/C=C/F.O", "barrier": 3.32, "reaction_energy": 0.38, "error": 0.02, "type": "loss of water"}, {"product": "O[C@@H]1C[C@@H]1CF", "barrier": 3.41, "reaction_energy": 0.31, "error": 0.02}, {"product": "C=C=CCF.O", "barrier": 3.48, "reaction_energy": 1.02, "error": 0.02, "type": "loss of water"}, {"product": "C=C.O=CCF", "barrier": 3.87, "reaction_energy": 0.79, "error": 0.02, "type": "loss of ethylene"}]}

{"reactant": "O=C[C@@H](O)/C=C/[C@@H]1CO1", "reactions_ev": [{"product": "O=CC/C=C/C(O)C=O", "barrier": 2.23, "reaction_energy": -0.92, "error": 0.09}, {"product": "O=C/C=C/C1CO1.[C-]#[O+].[H][H]", "barrier": 2.9, "reaction_energy": 1.05, "error": 0.02}, {"product": "O=C/C(O)=C/C=C/CO", "barrier": 3.08, "reaction_energy": -1.1, "error": 0.02}, {"product": "CO/C=C/C=C(/O)C=O", "barrier": 3.84, "reaction_energy": -0.72, "error": 0.02}]}